Ring opening, calculated barrier and reaction energy (gas phase, no zero-point energy; machine-learned potential)

(barrier, reaction energy; kJ/mol)
CCC1=CONC(C)=N1>>CC/C(C=O)=N/C(C)=N  72 ± 3  -139 ± 3
CCN1NC1N(C)[SiH3]>>CC[N-]N/C=[N+](/C)[SiH3]  156 ± 2  64 ± 2
O=C=C1SCC=C1O>>C=CC(=[OH+])C([S-])=C=O  132 ± 2  32 ± 2
C[C@H]1CCC2=N[C@@H]21>>CC1[CH-][N+]#CCC1  148 ± 9  42 ± 2